Addition, calculated (electronic energies, gas phase; relative to separate molecules; closed-shell steps only; machine-learned potential)

(reaction energy, barrier; kJ/mol)
- C=CC(=O)CC(C)(C)C.F → CC(C)(C)C/C(O)=C/CF: -12 ± 3, 96 ± 3
- CC#C/C=C\C(C)=O.[N-]=[N+]=N → CC#CC(CC(C)=O)N=[N+]=[N-]: -60 ± 3, 123 ± 3
- C=CC(=O)CCC(=O)O.Cl → C=CC(O)(Cl)CCC(=O)O: -21 ± 3, 103 ± 3
- C=CC(=O)CC1CO1.O=CO → O=C(O)C/C=C(\O)CC1CO1: -93 ± 2, 179 ± 2
- C=CC(=O)CC=O.C=CO → C=C=C(CC=O)OCCO: 52 ± 2, 257 ± 2
- C=CC(=O)CC.CCO → C=CC(O)(CC)OCC: -37 ± 2, 148 ± 2
- CC(=O)/C=C\Br.Cl → C/C(O)=C/C(Cl)Br: -39 ± 2, 69 ± 2
- C=COC.CS/C=C/C(C)=O → C=C(/C=C/SC)OC(C)OC: -36 ± 3, 159 ± 3
- C=CC(=O)CC(=C)C.[SiH4] → C=C(C)C/C(O)=C/C[SiH3]: -97 ± 3, 158 ± 3
- CNN=C=CP.O/C=C(\F)CP → CN/N=C(\CP)C(F)(C=O)CP: -182 ± 4, 107 ± 4
- C#N.CC(=O)/C=C/CCl → C=NC(/C=C/Cl)C(C)=O: 5 ± 3, 185 ± 3
- CC(=O)/C=C/C(C)=O.CC(=O)O → CC(=O)/C=C/C(C)(O)OC(C)=O: -32 ± 2, 40 ± 2
- BO.CC(=O)/C=C/c1ccncc1 → CC(/C=C/c1ccncc1)OBO: -203 ± 4, 46 ± 4
- C=CC(=O)CBr.C=CO → C=COCCC(=O)CBr: -68 ± 3, 195 ± 3
- CC(=O)/C=C/[SiH3].CC(=O)O → C/C(O)=C/C([SiH3])CC(=O)O: -43 ± 3, 203 ± 3
- C=CC(=O)CC(C)C.S → C=CC(O)(S)CC(C)C: -23 ± 3, 158 ± 3
- C=CC(=O)CS(C)=O.CP(C)C → CP(C)CC/C=C(\O)CS(C)=O: -69 ± 4, 222 ± 4
- C=C/C=C/C(C)=O.Cl → C/C=C\C(Cl)C(C)=O: -46 ± 2, 129 ± 2
- CC(=O)/C=C/c1ccc(C#N)cc1.F → CC(=O)C(F)Cc1ccc(C#N)cc1: -40 ± 4, 228 ± 4
- CC(=O)/C=C/c1ccc(F)cc1.CS → CSC(/C=C(\C)O)c1ccc(F)cc1: -34 ± 4, 185 ± 4
- C=CC(=O)CO.O → C=CC(O)(O)CO: -33 ± 1, 168 ± 1
- CC(=O)/C=C/C(C)(C)C.CS → CSC(CC(C)(C)C)C(C)=O: -89 ± 3, 191 ± 3
- C=CC(=O)CC1CO1.O=CO → C[C@H](OC=O)C(=O)C[C@@H]1CO1: -68 ± 2, 158 ± 2
- CC(=O)/C=C/CF.O → CC(=O)C(O)CCF: -63 ± 2, 248 ± 2
- C=CC(=O)C[Si](C)(C)C.O=CO → C[Si](C)(C)C/C(O)=C/COC=O: -35 ± 4, 102 ± 4